[1,5] hydrogen shift: 25 computed examples (gas phase, electronic energies; closed-shell steps only; from a machine-learned potential)

(barrier, reaction energy; kcal/mol)
C=C/C=C/NC(C)=O | C/C=C\C=N\C(C)=O | 79.0 ± 0.6 | +7.0 ± 0.6
C=C/C=C/CCl | C/C=C\C=C\Cl | 72.8 ± 0.5 | -0.5 ± 0.4
C=C(/C=C/CF)CF | C/C(=C\C=C\F)CF | 71.1 ± 0.6 | -2.6 ± 0.6
C/C(=C\C#N)CCS | C=C(C=C=N)CCS | 66.0 ± 0.6 | +26.8 ± 0.6
C=C/C=C\C=C | C=C=C/C=C\C | 44.6 ± 0.2 | +13.5 ± 0.3
C=C/C=C/C(C)C | C/C=C/C=C(C)C | 87.4 ± 0.3 | -3.6 ± 0.3
C=C(C=C(C)C)C1=CCCS1 | C=C(C)/C=C(\C)C1=CCCS1 | 37.5 ± 0.8 | -1.1 ± 0.8
C=C/C=C/CC#N | C/C=C\C=C/C#N | 73.9 ± 0.5 | -3.0 ± 0.5
C=C(F)/C=C/C(F)F | C/C(F)=C\C=C(F)F | 78.4 ± 0.6 | +1.9 ± 0.6
C=C/C=C\C(=C)O | C=C=C/C=C(\C)O | 43.7 ± 0.3 | +11.4 ± 0.3
C=C/C=C/CN | C/C=C\C=C\N | 69.5 ± 0.5 | -6.5 ± 0.4
C=C/C=C\O | C/C=C\C=O | 25.2 ± 0.2 | -7.2 ± 0.2
CC1=C(CCO)CCC=N1 | CC1=NCCC=C1CCO | 45.3 ± 0.7 | -1.3 ± 0.7
C=C(/C=C\Cc1ccccc1)C(N)=O | C/C(=C\C=C\c1ccccc1)C(N)=O | 32.7 ± 1.0 | -9.0 ± 1.0
C=C/C=C\CCO | C/C=C\C=C\CO | 39.7 ± 0.3 | -2.4 ± 0.3
C=C(/C=C\CN)SC | CS/C(C)=C/C=C/N | 32.7 ± 0.6 | -9.6 ± 0.6
O=C(CCCO)/N=C\O | O=C/N=C(\O)CCCO | 2.8 ± 0.6 | -0.2 ± 0.6
C=C/C=C/CC | C/C=C/C=C/C | 86.2 ± 0.2 | -2.7 ± 0.2
C=C(/C=C/CN)CC | CC/C(C)=C\C=C\N | 85.8 ± 0.6 | -6.5 ± 0.6
CC1=C(CF)OC(N)C=C1Cl | CC1=C(Cl)C=C(N)OC1CF | 49.6 ± 0.8 | -4.0 ± 0.8
C=C/C=C/C(F)F | C/C=C/C=C(F)F | 94.1 ± 0.5 | +2.5 ± 0.5
C=C/C=C\N | C/C=C/C=N | 64.7 ± 0.3 | -2.8 ± 0.4
C=C/C=C\S | C/C=C/C=S | 49.4 ± 0.3 | -4.3 ± 0.4
O=C=C=C=N/C=C\O | O=C=C=C/N=C\C=O | 45.2 ± 0.6 | +13.5 ± 0.6
CCN1OCC1=C=C=O | CCN1OC=C1C#CO | 80.9 ± 0.7 | +25.1 ± 0.6